Calculated start, saddle point and product (electronic energies, gas phase; from a machine-learned potential, ±2 kJ/mol)

N#CC12OC=C1N=CC2=O → N#CC1=C(C=O)N=CC1=O (ring opening)

Reactant (Å):
N 0.37 2.99 0.84
C 0.36 1.84 0.67
C 0.29 0.41 0.45
O 1.44 -0.30 1.02
C 1.64 -0.87 -0.24
C 0.64 -0.21 -0.88
N -0.46 -0.58 -1.66
C -1.49 -0.48 -0.88
C -1.16 -0.13 0.56
O -1.86 -0.27 1.52
H 2.35 -1.66 -0.39
H -2.49 -0.72 -1.21

Transition state (Å), 83 kJ/mol above it:
N 0.69 2.78 1.23
C 0.47 1.70 0.87
C 0.10 0.41 0.42
O 1.74 -0.46 0.98
C 1.74 -0.75 -0.31
C 0.54 -0.26 -0.78
N -0.50 -0.80 -1.54
C -1.59 -0.63 -0.87
C -1.41 0.02 0.47
O -2.21 0.24 1.33
H 2.60 -1.21 -0.77
H -2.55 -1.01 -1.21

Product (Å), at -197 kJ/mol:
N 0.72 2.15 2.27
C 0.37 1.40 1.46
C -0.15 0.51 0.49
O 2.75 -0.08 0.26
C 1.93 -0.65 -0.42
C 0.48 -0.36 -0.32
N -0.42 -1.10 -1.18
C -1.60 -0.69 -0.93
C -1.61 0.38 0.15
O -2.55 0.96 0.61
H 2.20 -1.42 -1.16
H -2.48 -1.06 -1.43

Bond lengths, start to saddle to product (Å; atoms in order): C3–O4 1.46, 1.94, 2.97


C=C([O-])CCl → C=C1CO1.[Cl-] (loss of chloride)

Reactant (Å):
C -0.81 1.09 0.47
C 0.40 0.53 0.21
O 1.58 0.99 0.40
C 0.52 -0.87 -0.41
Cl -1.01 -1.79 -0.79
H -0.86 2.08 0.91
H -1.73 0.57 0.26
H 1.08 -1.50 0.27
H 1.05 -0.79 -1.35

Transition state (Å), 65 kJ/mol above it:
C -0.85 1.19 0.52
C 0.29 0.56 0.22
O 1.58 0.80 0.31
C 0.75 -0.68 -0.33
Cl -1.05 -2.24 -0.99
H -0.83 2.18 0.95
H -1.78 0.69 0.31
H 1.07 -1.46 0.34
H 1.04 -0.72 -1.36

Product (Å), at 46 kJ/mol:
C -0.88 1.38 0.60
C 0.15 0.63 0.26
O 1.49 0.70 0.27
C 0.79 -0.53 -0.26
Cl -0.51 -3.14 -1.39
H -0.74 2.36 1.03
H -1.88 1.00 0.45
H 0.91 -1.41 0.34
H 0.88 -0.68 -1.33

Changing bonds at start, saddle and product (Å; atoms numbered as listed): C4–Cl5 1.82, 2.48, 3.12; O3–C4 2.28, 1.81, 1.52